Computed reactions and their energies (gas phase, no zero-point energy; closed-shell steps only; ±0.5 kcal/mol)

C=C(C#N)[CH:3]1[CH2:1][CH2:2]1>>C=C(C#N)[C:3](=[CH2:1])[CH3:2]
broken C1–C2, C3–H4; formed C2–H4
ΔE = -11.6 kcal/mol